Calculated start, saddle point and product (gas phase, no zero-point energy; machine-learned potential, ±0.5 kcal/mol)

FC(F)C1CN1 → C=[NH+][CH-]C(F)F (ring opening)

11
reactant, positions in Å
C 0.028 1.078 -0.810
N -1.078 0.851 0.129
C -0.239 -0.274 -0.284
C 0.612 -0.816 0.811
F -0.062 -1.774 1.498
F 1.720 -1.412 0.294
H -0.202 1.261 -1.849
H 0.848 1.654 -0.405
H -1.961 0.821 -0.365
H -0.644 -1.022 -0.953
H 0.922 -0.044 1.514

11
transition state, 48.5 kcal/mol above the reactant
C -0.307 1.530 -0.959
N -0.898 0.602 -0.151
C 0.036 -0.397 -0.300
C 0.629 -1.018 0.912
F -0.371 -1.503 1.715
F 1.407 -2.069 0.553
H -0.779 1.894 -1.863
H 0.625 1.951 -0.626
H -1.880 0.492 0.036
H 0.259 -0.809 -1.271
H 1.225 -0.348 1.534

11
product, 20.2 kcal/mol relative to the reactant
C -0.665 1.205 -1.562
N -0.469 0.466 -0.479
C 0.651 0.030 0.116
C 0.517 -0.943 1.200
F -0.651 -0.725 1.892
F 0.412 -2.249 0.760
H -1.670 1.501 -1.793
H 0.185 1.529 -2.135
H -1.311 0.202 0.021
H 1.602 0.233 -0.344
H 1.345 -0.924 1.903

Changing bonds at start, saddle and product (Å; atoms numbered as listed): C1-C3 1.47, 2.06, 2.43